Calculated reaction energies (gas phase, electronic energies; reactants and products apart; ±0.8 kcal/mol)

{"reactant": "C=C=C[C@@](C)(CF)[C@@](C)(F)Cl", "reactions_kcal_mol": [{"product": "C=C=CC(C)(CF)C(=C)F.Cl", "reaction_energy": 20.6, "type": "loss of hydrogen chloride"}, {"product": "C#CC.C=C(CF)C(C)(F)Cl", "reaction_energy": 25.0}, {"product": "C=C(F)Cl.C=C/C=C(/C)CF", "reaction_energy": 16.8}, {"product": "C=C=CC(C)(CF)C(=C)Cl.F", "reaction_energy": 16.7, "type": "loss of hydrogen fluoride"}, {"product": "C#CC.C/C(=C/F)C(C)(F)Cl", "reaction_energy": 24.3}, {"product": "CC1=C[C@@](C)(CF)[C@@](F)(Cl)C1", "reaction_energy": -31.6}]}

{"reactant": "C[BH-]1C2CS[S+]1C(=O)O2", "reactions_kcal_mol": [{"product": "CC1BSSC1.O=C=O", "reaction_energy": -31.4, "type": "loss of carbon dioxide"}, {"product": "C[B-]12SCC1OC(=O)[SH+]2", "reaction_energy": 1.5}]}

{"reactant": "C=CN(C)C.OCCc1ccco1", "reactions_kcal_mol": [{"product": "CC(OCCc1ccco1)N(C)C", "reaction_energy": -16.4, "type": "addition"}, {"product": "C[C@@H]([C@@H]1C=CO/C1=C\\CO)N(C)C", "reaction_energy": -1.5, "type": "addition"}, {"product": "C[C@@H]([C@H]1C=CO/C1=C/CO)N(C)C", "reaction_energy": -0.9, "type": "addition"}]}